Ring closure (ring of 6), calculated (electronic energies, gas phase; machine-learned potential, ±3 kJ/mol)

barrier in kJ/mol
N/C=C/N=C\C#CF>>NC1C=NC=C=C1F  117
O=CC(=C=C=C=NO)C(O)=S>>O=Cc1c#c/c(=N/O)sc1O  115
N=CC1=C(N=C=O)NSS1>>O=c1nc2c(c[nH]1)SSN2  2
N/C(=C/SC=S)N=O>>NC1=NOC([S-])[S+]=C1  97